Computed reactions, easiest found (gas phase, no zero-point energy; reactants and products apart; machine-learned potential, ±0.8 kcal/mol)

reactant: CC1(C=N)N=N1.[SiH3]C/N=C\Br
product: Br.CC1(/C=N\C=N/C[SiH3])N=N1
reaction energy: 3 kcal/mol
barrier: 28 kcal/mol

reactant: CC1(C=N)N=N1.[SiH3]C/N=C\Br
product: C=NC[SiH2]NC(Br)C1(C)N=N1
reaction energy: -36 kcal/mol
barrier: 38 kcal/mol

reactant: CC1(C=N)N=N1.[SiH3]C/N=C\Br
product: CC1(C(N)N([C]Br)C[SiH3])N=N1
reaction energy: 14 kcal/mol
barrier: 40 kcal/mol